Easiest reactions found, calculated (gas phase, no zero-point energy; products apart; closed-shell steps only; from a machine-learned potential)

Reactions of C/C=C/CC[SiH2]C

| product | barrier (kJ/mol) | reaction energy (kJ/mol) | kind |
|---|---|---|---|
| C=CCC.C=[SiH]C | 277 ± 2 | +180 ± 2 |  |
| C[C@@H]1CCC[Si@H]1C | 308 ± 3 | -86 ± 2 |  |
| C[SiH2]C[C@@H]1C[C@H]1C | 316 ± 9 | +24 ± 2 |  |
| C[C@@H]1CC[SiH2][C@@H]1C | 376 ± 2 | -44 ± 2 |  |
| C/C=C/CC.C=[SiH2] | 400 ± 2 | +214 ± 2 |  |
| CC1CCC[SiH2]C1 | 416 ± 2 | -69 ± 2 |  |

* * *

Reactions of N#CCC(S)C=N

| product | barrier (kJ/mol) | reaction energy (kJ/mol) | kind |
|---|---|---|---|
| C=C=N.N=CC=S | 234 ± 2 | +201 ± 2 |  |
| N#CC[C@@H]1S[C@H]1N | 246 ± 2 | -2 ± 2 |  |
| N=CC1C[C]NS1 | 261 ± 2 | +178 ± 2 |  |
| N=CC1CC(=N)S1 | 270 ± 2 | +40 ± 2 |  |
| N#C/C=C/C=N.S | 318 ± 2 | +77 ± 2 | loss of hydrogen sulfide |
| N=C=CC(S)C=N | 400 ± 2 | +115 ± 2 |  |
| C#N.N#CCCS | 432 ± 2 | +39 ± 2 | loss of hydrogen cyanide |

* * *

Reactions of COC(C)S/C=C/C=O

| product | barrier (kJ/mol) | reaction energy (kJ/mol) | kind |
|---|---|---|---|
| C=COC.O=CCC=S | 208 ± 3 | +121 ± 3 |  |

* * *

Reactions of CO/C=C1/CCCC1(O)Cl

| product | barrier (kJ/mol) | reaction energy (kJ/mol) | kind |
|---|---|---|---|
| COC(Cl)C1=C(O)CCC1 | 85 ± 3 | -19 ± 3 | [1,3] shift of a group |
| CO/C=C1/CCC=C1O.Cl | 118 ± 3 | +65 ± 3 | loss of hydrogen chloride |
| CO[C@@H](Cl)[C@H]1CCCC1=O | 302 ± 3 | -53 ± 3 |  |
| CO/C=C1/CCC=C1Cl.O | 330 ± 3 | +77 ± 3 | loss of water |
| CCC/C(=C/OC)C(=O)Cl | 372 ± 3 | +11 ± 3 |  |